Computed reactions, easiest found (gas phase, electronic energies; reactants and products apart; closed-shell steps only)

reactant: N#CC/C([O-])=C/OC(F)(F)F
product: N=C1CC([O-])=C1OC(F)(F)F
barrier: 101.9 ± 0.8 kcal/mol
reaction energy: 7.0 ± 0.8 kcal/mol

* * *

reactant: SC1=NCOCC1
product: S=C1CCOCN1
barrier: 28.2 ± 0.5 kcal/mol
reaction energy: -6.9 ± 0.5 kcal/mol

reactant: SC1=NCOCC1
product: C=NC(=C)S.C=O
barrier: 54.4 ± 0.5 kcal/mol
reaction energy: 39.7 ± 0.5 kcal/mol

reactant: SC1=NCOCC1
product: C=C/C(S)=N\CO
barrier: 69.5 ± 0.6 kcal/mol
reaction energy: 14.7 ± 0.5 kcal/mol

reactant: SC1=NCOCC1
product: C=NC(S)CC=O
barrier: 76.8 ± 0.5 kcal/mol
reaction energy: 11.6 ± 0.5 kcal/mol

* * *

reactant: NCOC=C=O.O[C@]12C[C@H]1N2
product: NCO[C@@H]1C(=O)C[C@H]2N[C@]21O
barrier: 24.5 ± 0.8 kcal/mol
reaction energy: -86.8 ± 0.8 kcal/mol

* * *

reactant: C#CC1=CN1.CC1(C)CB1S
product: C#CC(=N)CSB1CC1(C)C
barrier: 18.2 ± 0.8 kcal/mol
reaction energy: -77.9 ± 0.8 kcal/mol

* * *

reactant: C/C=C/O/N=C(\C)CC
product: C=C(CC)N1OC1CC
barrier: 56.1 ± 0.7 kcal/mol
reaction energy: 14.8 ± 0.6 kcal/mol

reactant: C/C=C/O/N=C(\C)CC
product: C/C=C/ON/C(C)=C/C
barrier: 67.3 ± 0.6 kcal/mol
reaction energy: 14.3 ± 0.6 kcal/mol

reactant: C/C=C/O/N=C(\C)CC
product: C=C(CC)N1OCC1C
barrier: 68.4 ± 2.1 kcal/mol
reaction energy: 19.5 ± 0.6 kcal/mol

* * *

reactant: FC(=S)OC1NN1
product: N=CNSC(=O)F
barrier: 34.1 ± 0.6 kcal/mol
reaction energy: -47.1 ± 0.5 kcal/mol

reactant: FC(=S)OC1NN1
product: O=CNNC(F)=S
barrier: 51.3 ± 0.5 kcal/mol
reaction energy: -34.5 ± 0.5 kcal/mol

reactant: FC(=S)OC1NN1
product: O=C(F)SC1NN1
barrier: 57.3 ± 0.5 kcal/mol
reaction energy: -12.9 ± 0.5 kcal/mol